Computed reactions, easiest found (electronic energies, gas phase; products apart; closed-shell steps only; ±2 kJ/mol)

From OCCC/C(Cl)=C\S

| product | barrier (kJ/mol) | reaction energy (kJ/mol) |
|---|---|---|
| C=C(Cl)C=S.CCO | 289 | +91 |
| Cl.OCCC=C=CS | 303 | +127 |
| O=CCC/C(Cl)=C\S.[H][H] | 392 | +95 |